Calculated relative energies of isomers, kcal/mol (gas phase, electronic energies; best shapes found; ±0.5 kcal/mol)

C/C=C(\C(C)C)C(C)O < C=C[C@H](C(C)C)[C@@H](C)O < CC(C)C1[C@@H](C)O[C@@H]1C
0.0, 2.2, 4.0

---

C[SiH2]OCC(C)C < COCC(C)C[SiH3] < CCC(C)OC[SiH3] < CC(C)COC[SiH3]
0.0, 44.6, 45.5, 46.9

---

N#CCCOCCl < CC(C#N)OCCl < N=C=CCOCCl
0.0, 0.4, 26.5

---

CCCOC(=O)CO < CCCOCC(=O)O < CC1COCC1(O)O < CC[C@@H]1OC[C@H](O)O1
0.0, 2.6, 9.4, 11.0

---

S=C1SCOC12CN2 < C=[NH+]C1=C([S-])SCO1 < S=COC1(C=S)CN1 < S[C@@]12SCO[C@@]13CN23
0.0, 4.5, 15.0, 32.5

---

CC(C)=C(N)C#N < C=C(C)C(N)=C=N < CC1(C)N2[C]C21N
0.0, 30.6, 75.1